Computed reactions and their energies (gas phase, electronic energies; products apart; closed-shell steps only; from a machine-learned potential, ±0.02 eV)

Reactions of C=C/C(=C\C)NOC
- C=CC(=N)CC.C=O: ΔE -1.18 eV
- C=C/C(CC)=N\OC: ΔE -0.59 eV

Reactions of C=C1CN[C@@H](N)[C@@H]1N
- C=C(CN)C(N)C=N: ΔE 0.44 eV
- C/C(=C/N)C/N=C/N: ΔE -0.08 eV
- C[C@@]12CN1[C@@H](N)[C@@H]2N: ΔE 0.98 eV

Reactions of CC1=CC[C@@H](N)[C@@H]1C
- CC1=CC=CC1C.N: ΔE 0.52 eV
- CC1=CCC=C1C.N: ΔE 0.40 eV
- C=C[C@@H](C)[C@@H](C)C=N: ΔE 0.70 eV
- C[C@H]1[C@H]2CC[C@]1(C)N2: ΔE 0.65 eV
- C.CC1=CC(N)C=C1: ΔE 0.87 eV

Reactions of C#CC(C)[S+]1[BH2-]C(N)(O)C1
- C#CC(C)[S+]1[BH2-]C(=O)C1.N: ΔE 0.42 eV
- C#CC(C)[S+]1[BH2-]C(=N)C1.O: ΔE 0.61 eV
- C#CC(C)[S+]1[BH2-]C(O)=C1.N: ΔE 0.62 eV